Calculated reactions (gas phase, no zero-point energy; relative to separate molecules; from a machine-learned potential, ±0.8 kcal/mol)

N=C1[C:1](O)=C[C:2]1(Cl)[CH2:3]N=[C:4]=O → N=C1[C:1](O)([C:4](=O)N=[CH2:3])C=[C:2]1Cl ([3,3] sigmatropic shift): broken C2–C3; formed C1–C4; activation energy 54.2 kcal/mol; ΔE = 22.1 kcal/mol

O=[C:4]=N[CH2:3]C1(Cl)C=C(O)[C:2]1=[NH:1] → O=[C:4]1N=[CH:3][C@@]2(Cl)C=C(O)[C@@H:2]2[NH:1]1 (rearrangement): broken C3–H5; formed N1–C4, C2–H5; activation energy 68.2 kcal/mol; ΔE = 26.8 kcal/mol

N=C1C(Cl)([CH2:3]N=[C:4]=O)[CH:2]=[C:1]1O → N=C1[C@]2(Cl)[C@H:2]([C@@H:1]1O)[C:4](=O)N=[CH:3]2 (rearrangement): broken C3–H5; formed C1–H5, C2–C4; activation energy 68.6 kcal/mol; ΔE = 2.8 kcal/mol

O=[C:4]=N[CH2:3][C:2]1(Cl)C=C(O)C1=[NH:1] → O=[C:4](N=[CH2:3])[NH:1]C1=C(O)C=[C:2]1Cl ([3,5] sigmatropic shift): broken C2–C3; formed N1–C4; activation energy 71.0 kcal/mol; ΔE = 42.1 kcal/mol

N=[C:1]1C(Cl)(CN=C=O)C=[C:2]1[OH:3] → N=[CH:1]C(Cl)(C=[C:2]=[O:3])CN=C=O (rearrangement): broken C1–C2, O3–H4; formed C1–H4; activation energy 83.2 kcal/mol; ΔE = -3.4 kcal/mol

O=C=NCC1(Cl)C=[C:3](O)[C:2]1=[NH:1] → O=C=NCC(Cl)(/C=[CH:3]/O)[C:2]#[N:1] (rearrangement): broken N1–H4, C2–C3; formed C3–H4; activation energy 89.7 kcal/mol; ΔE = -9.8 kcal/mol

C/C=C1\S[CH:2]=[N:1]1.C[CH:3](N)C=[S:4] → C/C=C1\S[CH:2]([S:4]/C=[C:3](\C)N)[NH:1]1 (addition): broken C3–H5; formed N1–H5, C2–S4; activation energy 20.7 kcal/mol; ΔE = -25.6 kcal/mol